Reactions found by calculation (gas phase, electronic energies; relative to separate molecules; products apart, ions in contact; closed-shell steps only)

C/[N:1]=N/[CH2:2]C(F)(F)F → C[NH:1]/N=[CH:2]\C(F)(F)F ([1,3] hydrogen shift): broken C2–H3; formed N1–H3; barrier 2.75 ± 0.02 eV; energy change 0.16 ± 0.02 eV

FC(F)(F)C/N=[N:2]/[CH3:1] → FC(F)(F)C[N-][NH+:2]=[CH2:1] ([1,2] hydrogen shift): broken C1–H3; formed N2–H3; barrier 2.86 ± 0.02 eV; energy change 0.89 ± 0.02 eV

FC(F)(F)C/[N:2]=N/[CH3:1] → FC(F)(F)C[NH:2]N=[CH2:1] ([1,3] hydrogen shift): broken C1–H3; formed N2–H3; barrier 2.89 ± 0.02 eV; energy change 0.01 ± 0.02 eV

C/N=[N:1]/[CH2:2]C(F)(F)F → C/N=[NH+:1]/[CH-:2]C(F)(F)F ([1,2] hydrogen shift): broken C2–H3; formed N1–H3; barrier 3.01 ± 0.02 eV; energy change 0.99 ± 0.02 eV

C/N=N/[CH2:1][C:2](F)(F)[F:3] → C/N=N/[CH:1]=[C:2](F)F.[FH:3] (loss of hydrogen fluoride): broken C1–H4, C2–F3; formed F3–H4; barrier 3.20 ± 0.02 eV; energy change 1.30 ± 0.02 eV

C/[N:1]=N/[CH2:2][C:3](F)(F)F → C[N:1](N=[CH2:2])[C:3](F)(F)F ([1,3] shift of a group): broken C2–C3; formed N1–C3; barrier 3.72 ± 0.02 eV; energy change 0.12 ± 0.02 eV


C[CH2:1][S:2][CH:3](F)C(CN)=[C:4]=C=S → C[CH:1]=[S:2].NC/C(=[CH:3]/F)[CH:4]=C=S (fragmentation): broken C1–H5, S2–C3; formed C4–H5; barrier 1.61 ± 0.03 eV; energy change 0.48 ± 0.03 eV

CCSC(F)[C:1](=C=[C:2]=S)[CH2:3][NH2:4] → CCSC(F)[C:1]#C[CH:2]=S.[CH2:3]=[NH:4] (fragmentation): broken C1–C3, N4–H5; formed C2–H5; barrier 2.41 ± 0.03 eV; energy change 1.29 ± 0.03 eV

CCSC(F)C(C[NH2:3])=[C:1]=[C:2]=S → CCSC(F)C1=[CH:1][C:2](=S)[NH:3]C1 (rearrangement): broken N3–H4; formed C1–H4, C2–N3; barrier 3.33 ± 0.03 eV; energy change -2.05 ± 0.03 eV


C=[CH:2]C(C#N)(CC1CCC1)[NH2:1] → C=[C-:2]C(C#N)(CC1CCC1)[NH3+:1] ([1,3] hydrogen shift): broken C2–H3; formed N1–H3; barrier 3.10 ± 0.03 eV; energy change 2.98 ± 0.03 eV

N#CC(CC1CCC1)([NH2:1])[CH:2]=[CH2:3] → N#C[C@@]1(CC2CCC2)[NH:1][C@H:2]1[CH3:3] (rearrangement): broken N1–H4; formed N1–C2, C3–H4; barrier 3.32 ± 0.03 eV; energy change 0.22 ± 0.03 eV

C=[CH:3][C:1](C#N)(CC1CCC1)[NH2:2] → C=[CH2:3].N#C[C:1](CC1CCC1)=[NH:2] (loss of ethylene): broken C1–C3, N2–H4; formed C3–H4; barrier 4.67 ± 0.03 eV; energy change 0.87 ± 0.03 eV


CC(C)(N)[CH:2]([CH3:1])[NH2:3] → CC(C)(N)[CH:2]=[CH2:1].[NH3:3] (loss of ammonia): broken C1–H4, C2–N3; formed N3–H4; barrier 3.00 ± 0.02 eV; energy change 0.75 ± 0.02 eV

CC(C)([CH:1](C)N)[NH2:2] → CC(C)([C-:1](C)N)[NH3+:2] ([1,3] hydrogen shift): broken C1–H3; formed N2–H3; barrier 3.11 ± 0.02 eV; energy change 2.98 ± 0.02 eV

CC(C)(N)[CH:2]([CH3:1])[NH2:3] → CC(C)(N)[CH:2]=[NH:3].[CH4:1] (loss of methane): broken C1–C2, N3–H4; formed C1–H4; barrier 3.74 ± 0.09 eV; energy change 0.66 ± 0.02 eV

C[C:3](C)([CH:2](N)[CH3:1])[NH2:4] → C[C:3](C)([CH3:1])[CH:2](N)[NH2:4] (rearrangement): broken C1–C2, C3–N4; formed C1–C3, C2–N4; barrier 4.81 ± 0.02 eV; energy change -0.02 ± 0.02 eV


CCN1C(Br)[PH:3]1.CS/[C:1](N)=[N:2]/N → CCN1[C@H](Br)[P:3]1[N:2](N)[C@@H:1](N)SC (addition): broken P3–H4; formed C1–H4, N2–P3; barrier 2.05 ± 0.04 eV; energy change -0.66 ± 0.04 eV


COC(=O)C(N)(C#N)C[CH2:1][CH2:2][OH:3] → COC(=O)C(N)(C#N)C[CH:1]=[CH2:2].[OH2:3] (loss of water): broken C1–H4, C2–O3; formed O3–H4; barrier 3.13 ± 0.04 eV; energy change 0.51 ± 0.04 eV

COC(=O)[C:1](C#N)([NH2:2])[CH2:3]CCO → COC(=O)/[C:1](C#N)=[CH:3]\CCO.[NH3:2] (loss of ammonia): broken C1–N2, C3–H4; formed N2–H4; barrier 3.16 ± 0.04 eV; energy change 0.52 ± 0.04 eV

COC(=O)C(N)(C#N)[CH2:1][CH2:2][CH2:3]O → COC(=O)C(N)(C#N)[CH:1]=[CH2:2].O[CH3:3] (loss of methanol): broken C1–H4, C2–C3; formed C3–H4; barrier 3.89 ± 0.04 eV; energy change 1.25 ± 0.04 eV

COC(=O)C(N)(C#N)C[CH2:1][CH2:2][OH:3] → COC(=O)C(N)(C#N)C[CH3:1].[CH2:2]=[O:3] (loss of formaldehyde): broken C1–C2, O3–H4; formed C1–H4; barrier 4.16 ± 0.04 eV; energy change 0.79 ± 0.04 eV


CC(C)(C)[C:1](C#N)([NH2:2])[CH2:3]C#[N:4] → C(=[CH2:3])=[NH:4].CC(C)(C)[C:1](C#N)=[NH:2] (fragmentation): broken C1–C3, N2–H5; formed N4–H5; barrier 2.27 ± 0.03 eV; energy change 1.77 ± 0.03 eV

C[C:3](C)([C:1](N)(C#[N:2])CC#N)[CH3:4] → C[C:3](C)=[CH2:4].N#CC[C:1](N)=C=[NH:2] (fragmentation): broken C1–C3, C4–H5; formed N2–H5; barrier 3.00 ± 0.03 eV; energy change 2.15 ± 0.03 eV

CC(C)(C)C(C#N)(C[C:2]#[N:3])[NH2:1] → CC(C)(C)C1(C#N)C[C:2](=[NH:3])[NH:1]1 (rearrangement): broken N1–H4; formed N1–C2, N3–H4; barrier 3.79 ± 0.03 eV; energy change 0.42 ± 0.03 eV


[O-]/C(F)=N\C[CH2:1][NH2:2] → [H:3][H:4].[O-]/C(F)=N\C[CH:1]=[NH:2] (loss of hydrogen): broken C1–H3, N2–H4; formed H3–H4; barrier 4.42 ± 0.02 eV; energy change 1.23 ± 0.02 eV